Computed reactions and their energies (gas phase, no zero-point energy; products apart; from a machine-learned potential, ±0.8 kcal/mol)

{"reactant": "C=C(CCC)S/C(C)=N/CCl", "reactions_kcal_mol": [{"product": "C#CCCC.CC(=S)NCCl", "reaction_energy": 24.1}, {"product": "C=C.C=C(C)S/C(C)=N/CCl", "reaction_energy": 24.8, "type": "loss of ethylene"}, {"product": "C=C=NCCl.CCCC(C)=S", "reaction_energy": 28.5}, {"product": "C#CCCC.C/C(S)=N\\CCl", "reaction_energy": 35.5}]}